Retro-[2+2] cycloaddition: 6 computed examples (electronic energies, gas phase; products apart; closed-shell steps only)

(reaction energy; kcal/mol)
- N[C@@H]1CC[C@H]1c1ccc(Cl)cc1 → C=C.N/C=C/c1ccc(Cl)cc1: 18.3 ± 0.8
- OCC1CCC1 → C=C.C=CCO: 22.7 ± 0.2
- C=C[C@@H]1CC[C@H]1C(C)(C)C → C=CC(C)(C)C.C=CC=C: 19.2 ± 0.4
- CO[C@@H]1CC[C@@H]1C#N → C=CC#N.C=COC: 20.0 ± 0.6
- FC(F)(F)[C@@H]1CC[C@@H]1S → C=CC(F)(F)F.C=CS: 24.0 ± 0.6
- C#CC[C@@H]1CC[C@H]1P(C)C → C#CCC=C.C=CP(C)C: 23.7 ± 0.7